Calculated relative energies of isomers, kcal/mol (gas phase, electronic energies; best shapes found; from a machine-learned potential, ±0.6 kcal/mol)

isomer,energy
N/C(=C/C#C[SiH3])CCl,0.0
NC1=C/C(=C(/[SiH3])Cl)C1,0.9
NC1=C/C(=C(\[SiH3])Cl)C1,1.6
C/C(N)=C\C1=C(Cl)[SiH2]1,5.4
CC(=N)C=C=C([SiH3])Cl,7.2
C=C(N)C=C=C([SiH3])Cl,9.5